[1,4] shift of a group: 4 computed examples (gas phase, no zero-point energy; closed-shell steps only; machine-learned potential)

barrier, reaction energy in kcal/mol
CO/C(=N\N)C(=O)C(C)F>>C[NH2+]/N=C(\[O-])C(=O)C(C)F  58 ± 2  0 ± 1
FC1(CCl)C=NNOO1>>[O-]/[NH+]=N\[C@@H]1O[C@@]1(F)CCl  6 ± 2  -31 ± 1
COCOCN1CCCO1>>COC[O+]1CCCN1C[O-]  69 ± 1  +59 ± 1
FC1(CCl)C=NNOO1>>[O-]/[NH+]=N\[C@@H]1O[C@]1(F)CCl  10 ± 2  -32 ± 1